Computed reactant, transition state and product (electronic energies, gas phase; from a machine-learned potential, ±0.6 kcal/mol)

C=NC(C)/C=C/CN → CC1=NCC(CN)C1

Start (Å)
C 1.1 -1.3 -2.4
N 0.1 -0.9 -1.6
C 0.2 -1.4 -0.2
C -1.0 -2.2 0.1
C 0.3 -0.2 0.7
C 0.3 1.1 0.4
C 0.3 2.2 1.3
N -0.8 3.1 1.3
H 1.9 -1.9 -2.1
H 1.0 -1.0 -3.4
H 1.1 -2.0 -0.1
H -1.0 -3.1 -0.6
H -1.0 -2.6 1.1
H -1.9 -1.7 -0.1
H 0.3 -0.4 1.8
H 0.3 1.4 -0.7
H 0.4 1.8 2.4
H 1.2 2.8 1.2
H -1.7 2.6 1.3
H -0.8 3.6 0.4

Saddle point (Å), 67 kcal/mol above the start
C -0.2 -0.6 -2.4
N -0.8 -1.3 -1.6
C -0.5 -1.4 -0.2
C -1.1 -2.6 0.5
C 0.1 -0.4 0.6
C 0.7 0.8 0.2
C 0.9 2.0 1.2
N 0.4 3.3 0.8
H 0.8 -0.1 -2.2
H -0.6 -0.5 -3.4
H 0.8 -1.3 0.3
H -0.9 -3.6 -0.0
H -0.7 -2.7 1.5
H -2.2 -2.5 0.5
H -0.2 -0.5 1.6
H 1.2 1.0 -0.7
H 0.4 1.7 2.1
H 1.9 2.1 1.4
H -0.6 3.1 0.4
H 0.9 3.6 -0.0

Product (Å), -27 kcal/mol from the start
C -0.3 0.1 -1.4
N -1.1 -1.0 -0.8
C -0.5 -1.4 0.2
C -1.0 -2.6 0.9
C 0.8 -0.7 0.5
C 0.7 0.5 -0.3
C 0.3 1.7 0.5
N 0.2 3.0 -0.2
H 0.1 -0.2 -2.3
H -1.0 1.0 -1.6
H 1.7 -1.4 0.2
H -0.2 -3.4 1.0
H -1.1 -2.3 2.0
H -1.9 -3.0 0.5
H 0.9 -0.5 1.6
H 1.7 0.8 -0.8
H -0.7 1.5 1.0
H 1.0 1.8 1.3
H -0.5 3.0 -0.9
H 1.1 3.2 -0.6

Bond lengths, start to saddle to product (Å; atoms in order): C3–H11 1.10, 1.50, 2.14; C1–C6 3.72, 3.09, 1.54; C5–H11 2.12, 1.21, 1.09


CC1(C)[SiH2]C1=C=O → CC(C)=C([SiH2-])C#[O+] (ring opening)

Start (Å)
C -0.8 0.9 1.0
C -0.2 0.1 -0.1
C 0.0 0.9 -1.4
Si -0.5 -1.7 -0.2
C 1.0 -0.8 0.3
C 2.2 -0.7 0.8
O 3.3 -0.5 1.2
H -0.9 0.3 1.9
H -1.7 1.3 0.7
H -0.1 1.7 1.3
H 0.7 1.7 -1.2
H -0.9 1.3 -1.7
H 0.4 0.3 -2.2
H -0.5 -2.4 -1.5
H -1.3 -2.4 0.8

Saddle point (Å), 37 kcal/mol above the start
C -0.3 1.4 1.0
C -0.0 0.5 -0.1
C -0.7 0.9 -1.4
Si -0.1 -2.1 -0.5
C 0.9 -0.6 -0.1
C 1.7 -0.9 0.9
O 2.5 -1.2 1.7
H -1.1 1.0 1.6
H -0.5 2.4 0.7
H 0.6 1.4 1.7
H -0.3 1.9 -1.7
H -1.8 0.9 -1.4
H -0.4 0.2 -2.3
H 0.7 -3.2 -1.1
H -0.7 -2.6 0.7

Product (Å), 23 kcal/mol from the start
C 0.2 1.6 0.9
C -0.1 0.5 -0.1
C -1.1 0.9 -1.1
Si 0.1 -2.3 -1.1
C 0.4 -0.7 -0.0
C 1.3 -1.1 0.9
O 2.0 -1.5 1.7
H -0.6 2.0 1.4
H 0.6 2.5 0.3
H 1.0 1.3 1.6
H -1.0 1.9 -1.5
H -2.1 0.8 -0.6
H -1.1 0.1 -1.9
H 1.5 -2.8 -0.9
H -0.5 -3.1 0.0

Changing bonds at start, saddle and product (Å; atoms numbered as listed): C2–Si4 1.85, 2.58, 3.05